Calculated reaction energies (electronic energies, gas phase; relative to separate molecules; products apart, ions in contact; closed-shell steps only)

CSC1=C(F)NCCC1

| product | reaction energy (kJ/mol) | kind |
|---|---|---|
| CSC1=CCCN=C1F.[H][H] | 112 ± 3 | loss of hydrogen |
| CSC1=C=NCCC1.F | 201 ± 3 | loss of hydrogen fluoride |
| CS[C@@]12CCCN1[C@H]2F | 76 ± 3 |  |
| C=N/C(F)=C(\CC)SC | 70 ± 3 |  |

* * *

C=CCC([O-])C(C)(C)C

| product | reaction energy (kJ/mol) | kind |
|---|---|---|
| C=[C-]CC(O)C(C)(C)C | 87 ± 2 | [1,4] hydrogen shift |
| CC(C)(C)C1C[CH-]CO1 | 101 ± 2 | ring closure (ring of 5) |
| C=C[CH-]C(O)C(C)(C)C | 31 ± 2 | [1,3] hydrogen shift |
| C=CC(C)(C)C.C=C[O-] | -4 ± 2 |  |
| [CH-]=CCC(O)C(C)(C)C | 94 ± 2 | [1,5] hydrogen shift |

* * *

C=C(C)C1(C)CCB1SC

| product | reaction energy (kJ/mol) | kind |
|---|---|---|
| C=C(C)/C(C)=C/CBSC | -12 ± 3 |  |
| CSB1C=C(C)C(C)CC1 | -134 ± 3 |  |
| C=CC(C)(BSC)C(=C)C | 24 ± 3 |  |

* * *

C[C@@H]1C[C@@H](C#CC#N)N1[SiH3]

| product | reaction energy (kJ/mol) | kind |
|---|---|---|
| CC(CC=C=CC#N)N=[SiH2] | 42 ± 3 |  |

* * *

C=CCC([O-])CF

| product | reaction energy (kJ/mol) | kind |
|---|---|---|
| [CH-]=CCC(O)CF | 88 ± 2 | [1,5] hydrogen shift |
| C=[C-]CC(O)CF | 95 ± 2 | [1,4] hydrogen shift |
| FCC1C[CH-]CO1 | 102 ± 2 | ring closure (ring of 5) |
| C=CC.[O-]/C=C/F | 31 ± 2 | loss of propene |
| C=C[CH-]C(O)CF | 42 ± 2 | [1,3] hydrogen shift |
| C=CCC(O)[CH-]F | 118 ± 2 | [1,3] hydrogen shift |
| C=CCC(=C)O.[F-] | -27 ± 2 | loss of fluoride |
| C=CC[C-](O)CF | 133 ± 2 | [1,2] hydrogen shift |

* * *

C=C(CC[O-])C1CC1

| product | reaction energy (kJ/mol) | kind |
|---|---|---|
| C=C(CCO)[C-]1CC1 | 47 ± 1 | [1,5] hydrogen shift |
| [CH-]=C(CCO)C1CC1 | 72 ± 1 | [1,5] hydrogen shift |
| C1C[C-](C2CC2)CO1 | 84 ± 1 | ring closure (ring of 5) |
| C=C([CH-]CO)C1CC1 | 26 ± 1 | [1,3] hydrogen shift |
| C=C1CCOCC1[CH2-] | 59 ± 1 | [1,6] shift of a group |
| C=C1CCOC1C[CH2-] | 92 ± 8 |  |

* * *

C=CC1CCP1.N=C1OCNO1

| product | reaction energy (kJ/mol) | kind |
|---|---|---|
| C=C[C@@H]1CCP1N[C@H]1OCNO1 | -84 ± 4 | addition |
| N=C1OCN(CCC2CCP2)O1 | -93 ± 4 | addition |
| C[C@@H]([C@@H]1CCP1)N1COC(=N)O1 | -89 ± 4 | addition |

* * *

NC(=O)C(Cl)CCC=O

| product | reaction energy (kJ/mol) | kind |
|---|---|---|
| N[C@@]1(O)OC=CC[C@@H]1Cl | 52 ± 3 |  |
| N[C@@]1(O)OC=CC[C@H]1Cl | 52 ± 3 |  |
| N=C(O)C(Cl)CCC=O | 61 ± 3 | [1,3] hydrogen shift |
| C=C(Cl)C(N)=O.C=CO | 139 ± 3 |  |
| Cl.NC(=O)/C=C/CC=O | 80 ± 3 | loss of hydrogen chloride |
| C=CC=O.N/C(O)=C\Cl | 201 ± 3 |  |
| N/C(O)=C(\Cl)CCC=O | 75 ± 3 | [1,3] hydrogen shift |
| NC(=O)C(Cl)C/C=C/O | 37 ± 3 | [1,3] hydrogen shift |
| N=C=O.O=CCCCCl | 68 ± 3 | loss of isocyanic acid |

* * *

CC(C)CCCCl

| product | reaction energy (kJ/mol) | kind |
|---|---|---|
| C=CCC(C)C.Cl | 78 ± 2 | loss of hydrogen chloride |
| C=CC(C)C.CCl | 105 ± 2 | loss of chloromethane |

* * *

C[C@@H](CF)N(S)[C@@](C)(N)O

| product | reaction energy (kJ/mol) | kind |
|---|---|---|
| CC(=O)N(S)C(C)CF.N | -21 ± 3 | loss of ammonia |
| CC(=N)N(S)C(C)CF.O | 27 ± 3 | loss of water |
| CC(=N)O.CC(CF)NS | 31 ± 3 |  |
| C=C(N)O.CC(CF)NS | 86 ± 3 |  |
| C=C(C)N(S)C(C)(N)O.F | 40 ± 3 | loss of hydrogen fluoride |
| C.CC(CF)N(S)C(N)=O | -54 ± 3 | loss of methane |

* * *

CP1CNC(=O)N1N

| product | reaction energy (kJ/mol) | kind |
|---|---|---|
| CP1CN=C(O)N1N | 73 ± 2 | [1,3] hydrogen shift |
| C=PCNC(=O)NN | 131 ± 2 |  |
| CP(CN)N1NC1=O | 202 ± 2 |  |
| CP(CN=C=O)NN | 89 ± 2 |  |
| CP(N)N1CNC1=O | -51 ± 2 |  |
| CP(CN[C]O)#[N+][NH-] | 285 ± 2 |  |
| C=NC(=O)N(N)PC | 122 ± 2 |  |

* * *

C/C(O)=C(\CS)N(Cl)CS

| product | reaction energy (kJ/mol) | kind |
|---|---|---|
| CC(=O)/C(CS)=N/CS.Cl | -77 ± 3 | loss of hydrogen chloride |
| CC(=O)/C(CS)=N\CS.Cl | -60 ± 3 | loss of hydrogen chloride |